[R]C=COC (loss of methanol): computed barriers against R (gas phase, no zero-point energy; closed-shell steps only; lowest routes found; ±0.5 kcal/mol)

R = trifluoromethyl: CO/C=C/C(F)(F)F → C#CC(F)(F)F.CO

barrier, kcal/mol
CO/C=C/[SiH3] → C#C[SiH3].CO: 77
CO/C=C/[Si](C)(C)C → C#C[Si](C)(C)C.CO: 77
CO/C=C/OC(C)=O → C#COC(C)=O.CO: 79
CO/C=C/C(F)(F)F → C#CC(F)(F)F.CO: 80
C=COC → C#C.CO: 82
CC/C=C/OC → C#CCC.CO: 82